[1,5] shift of a group, calculated (gas phase, no zero-point energy; closed-shell steps only; from a machine-learned potential)

(barrier, reaction energy; eV)
C=CC#CCOC>>C=C=C=CCOC  3.58 ± 0.01  +0.37 ± 0.01
C=CC1=CN=COC1(Cl)SN>>C=CC1=C(Cl)OC(SN)N=C1  1.52 ± 0.03  +0.17 ± 0.03
C=C(C=[N+](C)C)[N+](=O)[O-]>>C=C(/C=N\C)[N+](=O)OC  3.83 ± 0.03  +1.50 ± 0.03
C=CC1=CN=COC1(Cl)SN>>C=CC1=C(SN)OC(Cl)N=C1  0.83 ± 0.03  +0.05 ± 0.03
C#C/C(Cl)=C1\N=C(C)NC1C>>C#C[C@@]1(Cl)/C(=N/C(C)=N)[C@H]1C  3.06 ± 0.09  +1.96 ± 0.03
CC1O/C1=C/C=O>>CC1OC=CC1=O  0.56 ± 0.01  -1.55 ± 0.01
C=C1CC/C1=C(\Cl)CC>>C=C(Cl)C1=C(CC)CC1  3.20 ± 0.03  +0.01 ± 0.03
CC12CCC(=O)N=C1C2>>C=C1N=C2CCC1(C)O2  2.41 ± 0.09  +1.15 ± 0.03
C=C=NC#CC(O)F>>C=C(O)N=C=C=CF  2.81 ± 0.03  -0.31 ± 0.02
CC(C)/C=C(/F)C#N>>C/C=C/C(F)=C=NC  3.38 ± 0.09  +1.44 ± 0.02